[1,4] shift of a group, calculated barrier and reaction energy (gas phase, electronic energies)

(barrier, reaction energy; eV)
OC12COON(SC1)C2=S>>[O-][N+]1=C2SOCC2(O)CS1  0.79 ± 0.09  -1.60 ± 0.03
BC1=C(C)[C@@H]([C@H](C)CC)O1>>CCC(C)/C=C(\C)C1=[O+][BH2-]1  1.34 ± 0.03  -0.70 ± 0.03
Cc1ccc(CN=[N+]=[N][Al-]([Cl])([Cl])[Cl])cc1>>Cc1ccc(C[N-][Cl+][Al-]([Cl])([Cl])[N+]#N)cc1  2.27 ± 0.05  2.10 ± 0.05
C=NN(NCl)C(C)(O)C=O>>CC(O)(C=O)/[N+]([NH-])=N/CCl  0.43 ± 0.03  -0.77 ± 0.03